Calculated reaction path (gas phase, no zero-point energy; from a machine-learned potential, ±1.8 kJ/mol)

CNC(=C=O)C(C)Br → C/C=C(/NC)C(=O)Br ([1,3] shift of a group)

Start (Å)
C -2.265 0.874 0.370
N -1.469 -0.351 0.354
C -0.173 -0.244 -0.236
C -0.087 -0.015 -1.541
O -0.071 0.152 -2.692
C 1.045 -0.326 0.600
C 2.337 -0.451 -0.177
Br 1.174 1.276 1.778
H -2.498 1.256 -0.629
H -3.198 0.675 0.893
H -1.719 1.639 0.915
H -1.991 -1.123 -0.033
H 0.924 -1.125 1.326
H 2.465 0.392 -0.855
H 3.186 -0.472 0.499
H 2.323 -1.373 -0.759

Saddle point (Å), 113 kJ/mol above the start
C -2.197 0.744 0.509
N -1.519 -0.511 0.163
C -0.189 -0.393 -0.303
C -0.006 0.452 -1.407
O -0.071 1.050 -2.369
C 0.923 -0.685 0.428
C 2.311 -0.725 -0.097
Br 1.203 2.143 0.761
H -2.407 1.377 -0.360
H -3.137 0.496 0.996
H -1.562 1.304 1.189
H -2.078 -1.100 -0.436
H 0.728 -1.111 1.404
H 2.432 -0.134 -1.001
H 3.005 -0.354 0.651
H 2.552 -1.770 -0.316

Product (Å), -42 kJ/mol from the start
C -2.185 0.693 0.711
N -1.474 -0.436 0.111
C -0.112 -0.147 -0.199
C 0.077 0.983 -1.161
O -0.591 1.174 -2.121
C 0.869 -0.915 0.287
C 2.339 -0.842 0.037
Br 1.439 2.315 -0.667
H -2.227 1.580 0.070
H -3.203 0.384 0.936
H -1.693 0.960 1.644
H -1.952 -0.725 -0.733
H 0.525 -1.721 0.923
H 2.604 -0.194 -0.791
H 2.850 -0.480 0.929
H 2.717 -1.843 -0.167

Changing bonds at start, saddle and product (Å; atoms numbered as listed): C6–Br8 1.99, 2.86, 3.42; C4–Br8 3.78, 3.00, 1.97


N/C=C/C=C/Cl → N[C@H]1C=C[C@@H]1Cl (ring closure (ring of 4))

Start (Å)
C -0.922 0.763 -1.627
C 0.338 0.498 -1.275
C 0.697 -0.270 -0.087
C 0.052 -0.159 1.085
Cl -1.314 1.749 -2.989
N 0.375 -0.835 2.251
H -1.785 0.379 -1.104
H 1.137 0.866 -1.906
H 1.549 -0.938 -0.162
H -0.742 0.570 1.194
H 0.887 -1.693 2.130
H -0.370 -0.925 2.916

Saddle point (Å), 132 kJ/mol above the start
C -0.170 -1.340 0.506
C 0.435 -0.435 1.418
C 0.475 0.743 0.721
C 0.334 0.363 -0.651
Cl 0.320 -3.025 0.476
N -0.377 1.129 -1.550
H -1.208 -1.234 0.238
H 0.830 -0.672 2.396
H 0.500 1.763 1.085
H 1.115 -0.237 -1.091
H -0.393 0.822 -2.505
H -1.251 1.509 -1.234

Product (Å), 42 kJ/mol from the start
C -0.188 -1.030 0.298
C 0.301 -0.249 1.482
C 0.699 0.798 0.746
C 0.373 0.151 -0.583
Cl 0.555 -2.635 0.046
N -0.488 0.895 -1.460
H -1.262 -1.166 0.213
H 0.315 -0.483 2.536
H 1.102 1.771 0.983
H 1.255 -0.173 -1.134
H -0.689 0.386 -2.310
H -1.366 1.123 -1.011

Bond lengths, start to saddle to product (Å; atoms in order): C1–C4 3.02, 2.12, 1.58


C=CC/C=C/C → C=C[C@H]1C[C@H]1C

Start (Å)
C 0.282 0.558 0.430
C 0.174 -0.320 1.427
C -0.447 -0.024 2.754
C 0.888 0.254 -0.908
C -0.104 0.411 -2.023
C -0.429 -0.552 -2.883
H -0.105 1.563 0.569
H 0.557 -1.326 1.277
H 0.266 -0.179 3.565
H -1.293 -0.685 2.944
H -0.799 1.004 2.801
H 1.292 -0.760 -0.914
H 1.725 0.937 -1.085
H -0.581 1.382 -2.109
H -1.154 -0.386 -3.666
H 0.023 -1.533 -2.822

Saddle point (Å), 234 kJ/mol above the start
C 0.933 0.856 0.362
C 0.637 -0.192 1.217
C -0.681 -0.352 1.677
C 1.379 0.538 -1.026
C -0.097 0.470 -1.285
C -0.963 -0.608 -1.041
H 0.505 1.834 0.538
H 1.215 -1.105 1.090
H -0.932 -1.187 2.322
H -1.151 -0.618 0.379
H -1.273 0.544 1.843
H 1.882 -0.423 -1.098
H 1.901 1.312 -1.577
H -0.556 1.418 -1.539
H -1.957 -0.528 -1.462
H -0.544 -1.612 -1.048

Product (Å), 23 kJ/mol from the start
C 0.316 0.744 0.210
C 0.303 -0.290 1.256
C 0.108 -0.039 2.551
C 1.165 0.566 -1.030
C -0.327 0.507 -1.141
C -1.019 -0.790 -1.464
H 0.237 1.756 0.587
H 0.468 -1.315 0.941
H 0.109 -0.831 3.285
H -2.014 -0.827 -1.018
H -0.057 0.970 2.908
H 1.700 -0.369 -1.117
H 1.689 1.429 -1.411
H -0.798 1.385 -1.562
H -1.127 -0.906 -2.542
H -0.457 -1.646 -1.097

Bond lengths, start to saddle to product (Å; atoms in order): C3–H10 1.09, 1.41, 4.23; C1–C5 2.49, 1.98, 1.51; C6–H10 5.89, 1.43, 1.09